Computed reactions, easiest found (gas phase, electronic energies; reactants and products apart; closed-shell steps only; machine-learned potential)

C/N=C/CCF.CS[C@]12C[C@H]1C2
* CS[C@H]1C[C@@]2(C1)[C@@H](CCF)N2C, barrier 60.7 ± 0.8 kcal/mol, ΔE -29.4 ± 0.8 kcal/mol

---

C=N/C(F)=C(/CS)N(C)N
* C=[N+](N)[C-](CS)/C(F)=N\C, barrier 29.9 ± 0.7 kcal/mol, ΔE 16.2 ± 0.7 kcal/mol  ([1,6] hydrogen shift)
* C=N[C@@H](F)[C@]1(N(C)N)CS1, barrier 35.6 ± 0.7 kcal/mol, ΔE -4.3 ± 0.7 kcal/mol
* CN(N)C1(CS)CN=C1F, barrier 38.0 ± 0.7 kcal/mol, ΔE 1.1 ± 0.7 kcal/mol  (ring closure (ring of 4))
* C/N=C(\F)C1(N(C)N)CS1, barrier 45.2 ± 0.8 kcal/mol, ΔE -10.5 ± 0.7 kcal/mol
* CC/N=C(F)\C(CS)=N\N, barrier 52.2 ± 0.7 kcal/mol, ΔE -23.6 ± 0.7 kcal/mol  ([1,5] shift of a group)
* C=C(/C(F)=N/CS)N(C)N, barrier 60.4 ± 2.1 kcal/mol, ΔE -7.4 ± 0.7 kcal/mol  ([1,5] shift of a group)
* C=N/C(F)=C\N(C)N.C=S, barrier 106.8 ± 0.7 kcal/mol, ΔE 26.6 ± 0.7 kcal/mol